Computed reactions, easiest found (gas phase, no zero-point energy; products apart; closed-shell steps only)

reaction, barrier, reaction energy (eV)
CB1CCN1C(C)(C)CN -> C=C.CB=NC(C)(C)CN | 2.08 ± 0.03 | 1.00 ± 0.03
CB1CCN1C(C)(C)CN -> C[BH-]1CC=[N+]1C(C)(C)CN | 2.73 ± 0.03 | 0.96 ± 0.03
CN(C(F)=S)C12CN1C2 -> C=NC(=C)N(C)C(F)=S | 1.63 ± 0.03 | -1.05 ± 0.03
CN(C(F)=S)C12CN1C2 -> CN=C1CN(C(F)=S)C1 | 2.18 ± 0.03 | -1.06 ± 0.03
CN(C(F)=S)C12CN1C2 -> C=C1CN1S/C(F)=N/C | 2.28 ± 0.03 | 0.58 ± 0.03
CN(C(F)=S)C12CN1C2 -> CN(CC1=NC1)C(F)=S | 3.33 ± 0.09 | -0.35 ± 0.03
CN(C(F)=S)C12CN1C2 -> CN(C(F)=S)C1(C)C=N1 | 3.36 ± 0.09 | -0.53 ± 0.03
CN(C(F)=S)C12CN1C2 -> CF.S=C=NC12CN1C2 | 3.89 ± 0.03 | 0.74 ± 0.03
CN(C(F)=S)C12CN1C2 -> C/N=C(\F)S.C=CC#N | 4.38 ± 0.03 | -0.83 ± 0.03
C/N=C(\Cl)C(CF)NC -> C=N.CN/C(Cl)=C/CF | 2.42 ± 0.03 | 1.09 ± 0.03
C/N=C(\Cl)C(CF)NC -> CN/C(Cl)=C(\CF)NC | 2.86 ± 0.03 | 0.28 ± 0.03
C/N=C(\Cl)C(CF)NC -> C/N=C(\F)C(CCl)NC | 3.61 ± 0.03 | -0.18 ± 0.03